Calculated reactions and barriers (electronic energies, gas phase; products apart; ±2 kJ/mol)

reactant: CC/C=[C:3](/[CH2:2][BH2:1])[Cl:4]
product: CCC=[C:3]=[CH2:2].[BH2:1][Cl:4]
bonds: broken B1–C2, C3–Cl4; formed B1–Cl4
barrier: 98 kJ/mol
reaction energy: 42 kJ/mol

reactant: CC/[CH:3]=[C:2](\Cl)C[BH2:1]
product: CC[C@H:3]1[BH:1]C[C@@H:2]1Cl
bonds: broken B1–H4; formed B1–C3, C2–H4
barrier: 140 kJ/mol
reaction energy: -12 kJ/mol

reactant: B[CH2:1]/[C:2](=C/CC)[Cl:3]
product: B[CH:1]=[C:2]=CCC.[ClH:3]
bonds: broken C1–H4, C2–Cl3; formed Cl3–H4
barrier: 244 kJ/mol
reaction energy: 99 kJ/mol